Calculated reactions, lowest barriers found (electronic energies, gas phase; relative to separate molecules; products apart, ions in contact; closed-shell steps only)

reaction, reaction energy, barrier (kcal/mol)
C[C@@H]1[C@@H](S)OCC[C@]1(C)O -> C[C@H](C=S)[C@@](C)(O)CCO | 11.9 ± 0.7 | 41.1 ± 0.7
C[C@@H]1[C@@H](S)OCC[C@]1(C)O -> CC1=COCCC1(C)O.S | 16.1 ± 0.7 | 53.9 ± 0.7
C[C@@H]1[C@@H](S)OCC[C@]1(C)O -> C=C1CCO[C@H](S)[C@H]1C.O | 15.7 ± 0.7 | 68.5 ± 0.7
C[C@@H]1[C@@H](S)OCC[C@]1(C)O -> CC1=CCO[C@H](S)[C@H]1C.O | 14.6 ± 0.7 | 70.8 ± 0.7
C[C@@H]1[C@@H](S)OCC[C@]1(C)O -> CCC(C)(O)CCOC=S | 6.9 ± 0.7 | 77.3 ± 0.7
C[C@@H]1[C@@H](S)OCC[C@]1(C)O -> C/C(=C\S)C(C)(O)CCO | 11.3 ± 0.7 | 78.4 ± 0.7
C[C@@H]1[C@@H](S)OCC[C@]1(C)O -> C.C[C@H]1C(=O)CCO[C@@H]1S | 9.5 ± 0.7 | 87.0 ± 0.7
C[C@@H]1[C@@H](S)OCC[C@]1(C)O -> CCC(S)OCCC(C)=O | 5.5 ± 0.7 | 87.9 ± 0.7
C[C@@H]1[C@@H](S)OCC[C@]1(C)O -> CCO[C@H](S)[C@@H](C)C(C)=O | 4.5 ± 0.7 | 88.2 ± 0.7
C=C1C(C)COC1(F)F -> CC1COC(F)=C1CF | 13.9 ± 0.6 | 63.1 ± 0.6
C=C1C(C)COC1(F)F -> C[C@@H]1CO[C@]2(F)C[C@]12F | 30.5 ± 0.6 | 67.2 ± 0.6
C=C1C(C)COC1(F)F -> C=C(C)C(=C)C(O)(F)F | 4.8 ± 0.6 | 81.3 ± 0.6
C=C1C(C)COC1(F)F -> CC1COCC1=C(F)F | 17.7 ± 0.6 | 91.5 ± 0.7
CC[C@@](S)(C=O)[C@]1(C)CP1 -> CC[C@@]1([C@]2(C)CP2)S[C@H]1O | 1.6 ± 0.7 | 35.6 ± 0.7
CC[C@@](S)(C=O)[C@]1(C)CP1 -> CC/C(S)=C\O.CC1=PC1 | 37.6 ± 0.7 | 60.8 ± 0.7
CC[C@@](S)(C=O)[C@]1(C)CP1 -> CC[C@@]1(S)[C@@H](O)P2C[C@]21C | 0.6 ± 0.7 | 65.7 ± 0.7
CC[C@@](S)(C=O)[C@]1(C)CP1 -> C=O.CCC(=S)C1(C)CP1 | 21.6 ± 0.7 | 68.6 ± 0.7
CC[C@@](S)(C=O)[C@]1(C)CP1 -> CC.CC1(C(=S)C=O)CP1 | 16.6 ± 0.7 | 77.0 ± 0.7
CC1=NNC1F.CCS/N=C\Br -> Br.CCS/N=C\N1N=C(C)C1F | -5.1 ± 0.9 | 23.6 ± 0.8
CC1=NNC1F.CCS/N=C\Br -> CC/[S+]=N/CBr.CC1=N[N-]C1F | 45.2 ± 2.2 | 47.6 ± 2.2
COc1ccc(N(CCl)C(=O)O)cc1 -> COc1ccc(NCCl)cc1.O=C=O | -1.3 ± 1.0 | 44.9 ± 1.0
COc1ccc(N(CCl)C(=O)O)cc1 -> COC1=CC/C(=N\CCl)C=C1.O=C=O | 24.6 ± 1.0 | 62.5 ± 1.0
C=C(OC)ON.O=C=C/C=N/O -> COC1(ON)CC(=O)C=CN1O | -40.1 ± 0.8 | 10.3 ± 0.9